Calculated relative energies of isomers, kJ/mol (electronic energies, gas phase; best shapes found)

isomer,energy
C[C@@H]1CC(=O)[C@@](C)(N)C1,0
C[C@]1(N)C=CC[C@@]1(C)O,48 ± 3
C=C1O[C@@H](C)C[C@]1(C)N,67 ± 3
C=CCC(C)(N)C(C)=O,76 ± 3
C=CCC(C)(N)C(=C)O,118 ± 3

isomer,energy
C=C/C=C1\CNCO1,0
C=CCC(=O)CN=C,15 ± 2
C/C=C\C1=CNCO1,16 ± 2
C=C/C=C(/O)CN=C,33 ± 2
C1=CC2(C1)CNCO2,62 ± 2
C/C=C\C12CN1CO2,157 ± 2

isomer,energy
CC1=C(C)C(C)(O)CCS1,0
C[C@@H]1[C@]2(C)CCS[C@@]1(C)O2,38 ± 3
CCS/C(C)=C(/C)C(C)=O,43 ± 3
C[C@@H]1SCC[C@@]2(C)O[C@@]12C,54 ± 3
C=C[C@@](C)(O)[C@H](C)C(C)=S,80 ± 3

isomer,energy
CC(C)C(C)C(=O)NS,0
CO/C(CC(C)C)=N\S,94 ± 3
CO/C(CC(C)C)=[NH+]/[S-],117 ± 3
CO/C(=C\C(C)C)NS,146 ± 3

isomer,energy
CC(OC=O)C(=O)CS,0
CC(O)C(=O)CSC=O,13 ± 3
C[C@@H]1O[C@@H](O)SCC1=O,21 ± 3
C=C(O)C(C)OC(O)=S,37 ± 3

isomer,energy
CC1=C(CCN)COC1,0
C=C(C)C(C=O)CCN,2 ± 3
C=C(CCN)C(C)C=O,4 ± 3

isomer,energy
CC(C=O)C(=O)O,0
CC(C=O)=C(O)O,18 ± 1
CC1=COC1(O)O,164 ± 1

isomer,energy
C=C1C=CC=C1,0
CC1=CC=C=C1,293 ± 8
CC1=CC#CC1,340 ± 8
CC1C#CC=C1,352 ± 8

isomer,energy
CC[C@@]1(C)SCP[C@H]1C,0
C=C(CC)C(C)PCS,86 ± 3
C=P[C@@H](C)[C@](C)(S)CC,89 ± 3

isomer,energy
C#CC(=O)/C=C/C#N,0
C#CC1=CC(C#N)O1,120 ± 2
C=C=C1C=C(C#N)O1,124 ± 2
N#CC=C=C1C=CO1,127 ± 2